Calculated reactions, lowest barriers found (gas phase, no zero-point energy; products apart; from a machine-learned potential, ±0.03 eV)

{
  "reactant": "C=NC(O)C(=O)/C=N/C",
  "reactions_ev": [
    {
      "product": "C=N[C@@H]1O[C@H](NC)C1=O",
      "reaction_energy": 0.54,
      "barrier": 1.77
    },
    {
      "product": "C=NC=O.CNC=C=O",
      "reaction_energy": 1.25,
      "barrier": 2.06
    },
    {
      "product": "CN(C=C=O)C/N=C\\O",
      "reaction_energy": 0.34,
      "barrier": 2.38,
      "type": "[3,3] sigmatropic shift"
    },
    {
      "product": "C/N=C/C1OCN=C1O",
      "reaction_energy": -0.49,
      "barrier": 2.49
    },
    {
      "product": "C=NC(O)C(O)=C=NC",
      "reaction_energy": 1.13,
      "barrier": 3.04,
      "type": "[1,3] hydrogen shift"
    }
  ]
}